Computed reactions and barriers (gas phase, electronic energies; products apart; from a machine-learned potential)

CC(O)C[N:1]1C(=[S:3])[CH2:2]1 → CC(O)C[N:1]1C(=[CH2:2])[S:3]1 ([1,3] shift of a group): broken N1–C2; formed N1–S3; activation energy 34.4 ± 2.1 kcal/mol; energy change 7.9 ± 0.6 kcal/mol

CC(O)[CH2:1][N:2]1C[C:3]1=S → CC(O)/[CH:1]=[N:2]/C[CH:3]=S (rearrangement): broken C1–H4, N2–C3; formed C3–H4; activation energy 53.2 ± 0.6 kcal/mol; energy change -12.4 ± 0.6 kcal/mol

CC(O)C[N:1]1[CH2:2][C:3]1=S → CC(O)C/[N:1]=[CH:2]/[CH:3]=S (rearrangement): broken N1–C3, C2–H4; formed C3–H4; activation energy 66.5 ± 0.6 kcal/mol; energy change -16.2 ± 0.6 kcal/mol

S=C1CN1C[CH:2]([CH3:1])[OH:3] → S=C1CN1C[CH:2]=[CH2:1].[OH2:3] (loss of water): broken C1–H4, C2–O3; formed O3–H4; activation energy 72.9 ± 0.6 kcal/mol; energy change 17.9 ± 0.6 kcal/mol

C[CH:1]([OH:2])[CH2:3]N1CC1=S → C[CH:1]=[O:2].S=C1CN1[CH3:3] (loss of acetaldehyde): broken C1–C3, O2–H4; formed C3–H4; activation energy 93.2 ± 0.6 kcal/mol; energy change 17.1 ± 0.6 kcal/mol